Computed activation energies (electronic energies, gas phase; relative to separate molecules; closed-shell steps only)

reaction, barrier (eV)
CN1C(=O)SCC1(C)N>>C=C(N)CSC(=O)NC  2.41 ± 0.03
CN1C(=O)SCC1(C)N>>C/N=C(\O)SCC(C)=N  2.94 ± 0.03
CN1C(=O)SCC1(C)N>>CNC(=O)SCC(C)=N  3.07 ± 0.03
CN1C(=O)SCC1(C)N>>C=C1CSC(=O)N1C.N  3.22 ± 0.03
CN1C(=O)SCC1(C)N>>C.CN1C(=N)CSC1=O  3.85 ± 0.09
CN1C(=O)SCC1(C)N>>[CH2-][SH+]C(=O)N(C)C(C)=N  4.04 ± 0.03
CSC1(S)C=C1.SC1N=N1>>CS[C@@]1(S)C[C@H]1N1N=C1S  1.15 ± 0.03
CSC1(S)C=C1.SC1N=N1>>CS[C@@]1(S)C[C@@H]1SC1N=N1  2.32 ± 0.03
C=C/C(=C1\CS1)N(C)CC>>C=C/C(C(=C)[S-])=[N+](\C)CC  1.03 ± 0.09
CN1SC([O-])=C=[S+]1.PN1N=CN1>>CN1SC(=O)C(C2=NN(P)N2)S1  1.51 ± 0.04
C=C(C)C[SH+]C(C)=O>>CC(=O)[S+]1CC1(C)C  0.86 ± 0.02
C=C(C)C[SH+]C(C)=O>>C=C(C)C/[S+]=C(\C)O  1.39 ± 0.02
C=C(C)C[SH+]C(C)=O>>C=C1OCC(C)C[SH+]1  2.54 ± 0.02
C=C(C)C[SH+]C(C)=O>>CC1=C[SH+]C(C)(O)C1  2.90 ± 0.09
C=C(C)C[SH+]C(C)=O>>C=C(C)C[SH+]C(=C)O  3.51 ± 0.02
FC1CCCC=C1[SiH2]S>>FC1C=CCCC1.[SiH2]=S  2.16 ± 0.03
FC1CCCC=C1[SiH2]S>>F[C@@H]1CCCC[C@]12[SiH2]S2  2.52 ± 0.03
FC1CCCC=C1[SiH2]S>>F.S[SiH2]C1=CCCC=C1  2.52 ± 0.03
FC1CCCC=C1[SiH2]S>>C=C.C=C/C(=C/F)[SiH2]S  3.00 ± 0.03